Calculated reactions, lowest barriers found (electronic energies, gas phase; relative to the pair in contact; products in contact; ±0.5 kcal/mol)

# C=CC(C)=O.[C-]#N
→ C/C([O-])=C\CC#N: Ea = 12.1 kcal/mol, reaction energy -5.5 kcal/mol
→ C/C([O-])=C/CC#N: Ea = 14.4 kcal/mol, reaction energy -11.6 kcal/mol
→ C#N.C=CC(=C)[O-]: Ea = 18.8 kcal/mol, reaction energy +4.0 kcal/mol
→ C#N.C=C=C(C)[O-]: Ea = 27.8 kcal/mol, reaction energy +26.4 kcal/mol
→ [CH2-]C(C#N)C(C)=O: Ea = 29.7 kcal/mol, reaction energy +24.5 kcal/mol
→ C[C@@]1([O-])C[C@H]1C#N: Ea = 29.7 kcal/mol, reaction energy +8.7 kcal/mol
→ C=C[C-]=O.CC#N: Ea = 71.9 kcal/mol, reaction energy +38.6 kcal/mol

---

# C=CC(=O)Cc1ccco1.CC(=O)[O-]
→ C=C/C([O-])=C/c1ccco1.CC(=O)O: Ea = 8.8 kcal/mol, reaction energy +5.3 kcal/mol

---

# CC(=O)/C=C/C(F)(F)F.[BH4-]
→ B.C/C([O-])=C/CC(F)(F)F: Ea = 14.1 kcal/mol, reaction energy +5.6 kcal/mol
→ [BH3-]C(C)(O)/C=C/C(F)(F)F: Ea = 39.1 kcal/mol, reaction energy -20.1 kcal/mol

---

# C=CC(=O)CC#N.C=[O+]C
→ C=C/C(CC#N)=[O+]/C.C=O: Ea = 22.3 kcal/mol, reaction energy +4.0 kcal/mol